Ring closure (ring of 6), calculated reaction energy and barrier (electronic energies, gas phase; closed-shell steps only; machine-learned potential)

reaction energy, barrier in kcal/mol
C/C=C/N(CN)C(=O)C=S | CC1C=[N+](CN)C([O-])=CS1 | 7.3 ± 0.7 | 31.1 ± 0.7
C=CC#CC(N)=O | NC1=C=C=CCO1 | 57.6 ± 0.6 | 58.6 ± 0.6
C=C=C(C)N=C=CS | C=C1[SH+]C=[C-]N=C1C | 35.6 ± 0.7 | 41.4 ± 0.6
C/N=N/C=C=C=C=S | Cn1ncc#cc1=S | -2.8 ± 0.6 | 18.0 ± 0.6
N/C(F)=N\C#CC(F)=C=C=S | NC1(F)N=C=C=C(F)C1=C=S | 21.8 ± 0.8 | 45.6 ± 0.8
N/C(F)=N\C#CC(F)=C=C=S | N/C(F)=N\C1=C=C(F)C#CS1 | 21.2 ± 0.8 | 26.1 ± 0.8
C=C=C=C(C)/C=C/ONC | CNOC1C=C(C)C#CC1 | 18.8 ± 0.7 | 44.6 ± 0.7
C#C/C=C(\C=C)CC | CCC1=CCC=C=C1 | 12.2 ± 0.3 | 38.9 ± 0.3
C=C(C)C(C)=C=C=C=O | CC1=C(C)CC(=O)C#C1 | 8.7 ± 0.4 | 36.3 ± 0.4